[2+2] cycloaddition, calculated (gas phase, electronic energies; relative to separate molecules; closed-shell steps only)

barrier, reaction energy in kcal/mol
CC1CP1C=S.FC1=C=NNC1 → C[C@H]1CP1[C@H]1S[C@@]2(F)CNN=C12: 0.2 ± 0.9, -77.1 ± 0.8
C=P(C)(C)C.O/C=C/c1ccco1 → CP1(C)(C)CC(O)C1c1ccco1: 20.0 ± 0.9, -10.4 ± 0.9
BO.CO/C=C/O → CO[C@H]1[OH+][BH2-][C@@H]1O: 22.9 ± 0.5, +14.5 ± 0.5
BO.O/C=C\Br → O[C@H]1[OH+][BH2-][C@H]1Br: 23.8 ± 0.4, +11.2 ± 0.4
C=C/C=C\O.C=CC=C → C=C[C@H]1CC[C@@H]1/C=C\O: 32.9 ± 2.0, -17.0 ± 0.4
C=P(C)(C)C.CS/C=C/O → CSC1CP(C)(C)(C)C1O: 36.2 ± 0.7, -9.6 ± 0.7
C/C=C/O.C=P(C)(C)C → CC1CP(C)(C)(C)C1O: 37.0 ± 0.7, -6.7 ± 0.6
C/C=C/O.C=P → C[C@H]1PC[C@@H]1O: 41.0 ± 0.5, -31.3 ± 0.4
CC(=O)O.O/C=C/F → C[C@]1(O)O[C@H](O)[C@H]1F: 54.1 ± 0.6, -2.2 ± 0.6
C#N.O/C=C/C(F)(F)F → O[C@H]1N=C[C@@H]1C(F)(F)F: 65.9 ± 0.6, +0.1 ± 0.6
C=CO.C=CO → O[C@@H]1C[C@@H](O)C1: 67.0 ± 0.3, -16.2 ± 0.2
C=C1NC1(C)Br.C=CPC → CP[C@@H]1C[C@]2(C1)N[C@]2(C)Br: 75.0 ± 0.8, -33.0 ± 0.7